Calculated reaction energies (gas phase, electronic energies; relative to the pair in contact; products in contact; from a machine-learned potential)

C=C(C)CN=C=S.C=C[O-]

| product | reaction energy (eV) |
|---|---|
| C=CO/C([S-])=N\CC(=C)C | -0.39 ± 0.03 |
| C=COCC(=C)C.N#C[S-] | -0.88 ± 0.03 |

O=C(O)CCN=C=S.[Br-]

| product | reaction energy (eV) |
|---|---|
| N#C[S-].O=C(O)CCBr | 0.32 ± 0.04 |
| C=CC(=O)O.N=C=S.[Br-] | 0.32 ± 0.03 |
| C=C([O-])O.S=C=NCBr | 2.48 ± 0.03 |
| C=C.N#C[S-].O=C(O)Br | 1.58 ± 0.04 |

C[O-].S=C=NCC1CCC1

| product | reaction energy (eV) |
|---|---|
| CO.S=[C-]/N=C/C1CCC1 | -0.09 ± 0.03 |
| COCC1CCC1.N#C[S-] | -1.86 ± 0.03 |
| CO.S=C=NC[C-]1CCC1 | 0.57 ± 0.03 |
| [CH2-]CCC(CN=C=S)OC | 0.90 ± 0.03 |
| C=CCCCOC.N#C[S-] | -1.96 ± 0.03 |

CN=C=S.[N-]=[N+]=[N-]

| product | reaction energy (eV) |
|---|---|
| C/N=C(/[S-])N=[N+]=[N-] | -0.18 ± 0.02 |
| CN=[N+]=[N-].N#C[S-] | -0.72 ± 0.02 |
| [N-]=[N+]=N.[S-]C1=NC1 | 0.71 ± 0.02 |

CN=C=S.C[O-]

| product | reaction energy (eV) |
|---|---|
| C=N[C-]=S.CO | -0.11 ± 0.02 |

CN=C=S.O=N[O-]

| product | reaction energy (eV) |
|---|---|
| C/N=C(/[S-])ON=O | 0.45 ± 0.02 |
| CON=O.N#C[S-] | -0.30 ± 0.02 |
| ON1OCN=C1[S-] | 0.38 ± 0.02 |

C[S-].S=C=NCCCl

| product | reaction energy (eV) |
|---|---|
| CS/C([S-])=N\CCCl | -0.46 ± 0.02 |
| CSCCN=C=S.[Cl-] | -1.40 ± 0.02 |
| CSCCCl.N#C[S-] | -1.21 ± 0.02 |
| C=CN=C=S.CS.[Cl-] | -0.67 ± 0.02 |

S=C=NCc1cccs1.[Cl-]

| product | reaction energy (eV) |
|---|---|
| ClCc1cccs1.N#C[S-] | -0.05 ± 0.03 |
| C=C1SC=CC1Cl.N#C[S-] | 0.92 ± 0.03 |
| S=C=NC/C(Cl)=C\C=C/[S-] | 1.40 ± 0.03 |
| Cl.S=C=NCC#C/C=C\[S-] | 2.55 ± 0.03 |